COC(=O)/C=C/c1ccc(Cl)cc1 with 9 partners: lowest calculated barriers found (gas phase, no zero-point energy; relative to separate molecules; closed-shell steps only; from a machine-learned potential)

| partner | products | barrier (kcal/mol) | reaction energy (kcal/mol) |
|---|---|---|---|
| hydrogen bromide | COC(O)(Br)/C=C/c1ccc(Cl)cc1 | 15.8 ± 1.0 | 7.3 ± 1.0 |
| methanethiol | COC(O)(/C=C/c1ccc(Cl)cc1)SC | 39.5 ± 1.1 | 5.8 ± 1.1 |
| vinyl alcohol | COC(=O)[C@@H]1C=C2C=CC(Cl)=C[C@@H]2[C@@H](O)C1 | 31.3 ± 2.3 | -9.5 ± 1.1 |
| water | COC(=O)C(O)Cc1ccc(Cl)cc1 | 63.0 ± 1.0 | -7.8 ± 1.0 |
| hydrogen cyanide | COC(=O)[C@@H]1C=C2C=CC(Cl)=C[C@@H]2C=N1 | 40.0 ± 1.1 | 9.9 ± 1.1 |
| phosphine | COC(=O)C(P)Cc1ccc(Cl)cc1 | 46.7 ± 1.0 | -20.5 ± 1.0 |
| dimethylamine | COC(=O)C(Cc1ccc(Cl)cc1)N(C)C | 47.1 ± 1.2 | -14.7 ± 1.1 |
| formonitrile oxide | COC(=O)[C@@H]1C=NO[C@H]1c1ccc(Cl)cc1 | 11.2 ± 1.1 | -40.0 ± 1.1 |
| hydrogen chloride | COC(=O)C/C=C1/C=CC(Cl)=CC1Cl | 36.2 ± 1.0 | 15.7 ± 1.0 |